[R]C1=CCC1 with vinyl alcohol (addition): computed barriers against R (gas phase, electronic energies; relative to separate molecules; lowest routes found)

R = dihydroxyboryl: C=CO.OB(O)C1=CCC1 → OCCC1CC=C1B(O)O

R,barrier / kcal/mol,reaction energy / kcal/mol
difluoromethyl,36.0 ± 0.7,-20.9 ± 0.7
dihydroxyboryl,36.3 ± 2.1,-20.5 ± 0.7
H,37.2 ± 0.3,-20.9 ± 0.3
methyl,37.8 ± 0.3,-21.0 ± 0.3
aminomethyl,38.2 ± 0.6,-20.5 ± 0.6